Calculated barriers (gas phase, electronic energies; machine-learned potential)

Reactions of C=C1CC(C)=C1Cl
* C=C=C(Cl)C(=C)C, Ea = 42.8 ± 0.5 kcal/mol
* C=C1[C@H]2[C@H](C)[C@]12Cl, Ea = 82.5 ± 2.1 kcal/mol
* CC1=CC(C)=C1Cl, Ea = 85.0 ± 0.5 kcal/mol
* C#CC/C(C)=C/Cl, Ea = 90.6 ± 2.1 kcal/mol
* C#CC1=C(C)C1.Cl, Ea = 99.2 ± 0.5 kcal/mol